Isomers by computed energy, kcal/mol (gas phase, no zero-point energy; best shapes found)

O=c1onc(/C(S)=N\O)o1 < O=N/C(S)=C1\NOC(=O)O1 < O=NC(=S)C1NOC(=O)O1
0.0, 25.7 ± 2.1, 35.1 ± 2.1

CC(C)CC(=O)N(C)C < CC(C)/C=C(\O)N(C)C < CN(C)C1(O)CC1(C)C < CC(C)/C=C(\[O-])[NH+](C)C
0.0, 24.0 ± 0.6, 33.3 ± 0.6, 38.1 ± 0.6

CCC1CCCN1 < CC/C=C/CCN < CCCC1CCN1
0.0, 10.8 ± 0.5, 19.1 ± 0.5

CC(C=N)ON=O < C/C=C\N[N+](=O)[O-] < C/C=C\N=[N+](/[O-])O
0.0, 14.0 ± 0.5, 19.0 ± 0.5

O=C1CC(=O)C(O)N1 < NC(=O)/C=C(/O)C=O < NC(=O)CC(=O)C=O < NC1=CC(=O)C(O)O1 < N=C1CC(=O)C(O)O1 < N=C(O)CC(=O)C=O
0.0, 7.6 ± 0.6, 8.1 ± 0.6, 10.8 ± 0.6, 17.6 ± 0.6, 20.6 ± 0.6

CCCOC(=O)CN < NCC1(O)CCCO1 < NCC(=O)CCCO < NC/C(O)=C/CCO < N/C=C(/O)CCCO
0.0, 4.4 ± 0.6, 11.2 ± 0.6, 20.2 ± 0.6, 24.3 ± 0.6